Easiest reactions found, calculated (electronic energies, gas phase; relative to separate molecules; machine-learned potential, ±2 kJ/mol)

Start: C/C=C\CO.Oc1ccccc1

| product | reaction energy (kJ/mol) | barrier (kJ/mol) | kind |
|---|---|---|---|
| C[C@@H]1[C@H]2C=C[C@](O)(C=C2)[C@@H]1CO | 12 | 151 | [4+2] cycloaddition |
| C[C@@H](CCO)[C@H]1C=CC=CC1=O | -23 | 154 | addition |
| C[C@@H](/C=C\O)[C@H]1C=CC=C[C@@H]1O | 44 | 245 | addition |

* * *

Start: C/C=C/C(C)C.Oc1ccccc1

| product | reaction energy (kJ/mol) | barrier (kJ/mol) | kind |
|---|---|---|---|
| CC(C)C[C@@H](C)[C@H]1C=CC=CC1=O | -18 | 155 | addition |
| C=C[C@@H](C(C)C)[C@H]1CC=CC=C1O | 64 | 250 | addition |

* * *

Start: C/C=C/CF.Oc1ccccc1

| product | reaction energy (kJ/mol) | barrier (kJ/mol) | kind |
|---|---|---|---|
| CC(CCF)Oc1ccccc1 | -65 | 206 | addition |
| C=C[C@@H](CF)[C@H]1CC=CC=C1O | 38 | 227 | addition |
| C[C@@H](/C=C\F)[C@H]1CC=CC=C1O | 44 | 232 | addition |